Computed reactions, easiest found (electronic energies, gas phase; relative to separate molecules; ±0.04 eV)

Start: CCC(=S)BS.N=NC1=NC1=O

| product | barrier (eV) | reaction energy (eV) | kind |
|---|---|---|---|
| CCC(=S)B(S)N1C(=O)C1N=N | 0.66 | -2.63 | addition |